Computed reactions, easiest found (electronic energies, gas phase; products apart; machine-learned potential, ±2 kJ/mol)

From CC(O)(ON)C(=N)S
- CC(O)(ON)C(N)=S: activation energy 120 kJ/mol, reaction energy -48 kJ/mol
- C/C(O)=C(/N)S.N=O: activation energy 194 kJ/mol, reaction energy 150 kJ/mol
- C[C@]1(O)ON[C@]1(N)S: activation energy 237 kJ/mol, reaction energy 32 kJ/mol
- CC(O)(C#N)ON.S: activation energy 250 kJ/mol, reaction energy 46 kJ/mol